Calculated relative energies of isomers, eV (gas phase, electronic energies; best shapes found; from a machine-learned potential, ±0.02 eV)

isomer,energy
O/N=C\CN=C=S,0.00
O[N+]1=CCN=C1[S-],0.37
ON1C(=S)N2CC12,1.89